Loss of acetylene, calculated (gas phase, no zero-point energy; products apart; closed-shell steps only; machine-learned potential, ±0.5 kcal/mol)

(barrier, reaction energy; kcal/mol)
C=CO/C(F)=C/C | C#C.CCC(=O)F | 50.5 | +5.0
C=COCC(C)(N)O | C#C.CC(N)(O)CO | 82.8 | +31.1
C#CC(O)(F)NC | C#C.CNC(=O)F | 55.2 | -7.0
C=C=C(C=C)NC | C#C.CC#CNC | 75.8 | +44.7
C=C=C=C(N=C)N(C=C)CC | C#C.C=C=C/C(N=C)=N\CC | 75.1 | +28.2